Retro-[4+2] cycloaddition: 6 computed examples (gas phase, no zero-point energy; products apart; closed-shell steps only)

reaction energy, barrier in kcal/mol
C=C1C=C=NC(=C)O1 | C#CN=C=C.C=C=O | +17.7 ± 0.6 | 45.6 ± 0.6
CC(C)C1=C=CCNC1 | C=CC#CC(C)C.C=N | +10.3 ± 0.6 | 40.2 ± 0.7
CC(C)C1=C=CCNC1 | C#CC(=C)C(C)C.C=N | +11.5 ± 0.6 | 37.7 ± 0.6
CC(=O)C12CN1ON=CO2 | CC(=O)C1=NC1.O=CN=O | +13.0 ± 2.1 | 38.5 ± 0.7
C1COC2=C(C1)CCOC2 | C=C.C=C1CCOCC1=O | +30.9 ± 0.4 | 54.3 ± 0.4
CC1CON=C(F)C1 | C=C(F)N=O.C=CC | +51.7 ± 0.6 | 67.8 ± 0.6